Computed reactions, easiest found (gas phase, electronic energies; relative to separate molecules; machine-learned potential, ±3 kJ/mol)

From CC1=NC=C(C(C)F)SO1

| product | reaction energy (kJ/mol) | barrier (kJ/mol) |
|---|---|---|
| CC(=O)/N=C\C(=S)C(C)F | -31 | 79 |
| C=C=N/C=C(\SO)C(C)F | 112 | 215 |
| C=C1NC=C(C(C)F)SO1 | 34 | 272 |
| C[C@H]1N=C[C@]2(C[C@H]2F)SO1 | 80 | 344 |

From CC(=O)C1C=CCC1.CS

| product | reaction energy (kJ/mol) | barrier (kJ/mol) |
|---|---|---|
| CS[C@H]1CCC[C@H]1C(C)=O | -88 | 192 |
| CS[C@H]1CC[C@@H](C(C)=O)C1 | -94 | 208 |
| CC(=O)[C@H]1CC[C@H](CS)C1 | -97 | 383 |